Computed reactions, easiest found (gas phase, no zero-point energy; relative to separate molecules; from a machine-learned potential, ±0.8 kcal/mol)

reactant: N=C1CNN1.N=C1[C@H]2O[C@@]12F
product: N[C@]1(NC2=NNC2)[C@H]2O[C@]21F
barrier: 22 kcal/mol
reaction energy: -30 kcal/mol